Computed reactions, easiest found (gas phase, no zero-point energy; products apart; closed-shell steps only)

**CC(=O)[SiH2]CNO**

| product | reaction energy (kcal/mol) | barrier (kcal/mol) |
|---|---|---|
| C=N.CC(=O)[SiH2]O | -47 ± 1 | 26 ± 1 |
| CC(=O)[SiH2]C=N.O | -22 ± 1 | 56 ± 1 |
| C=C(O)[SiH2]CNO | +5 ± 1 | 65 ± 1 |
| C[SiH2]C(C)=O.N=O | +22 ± 1 | 103 ± 1 |

**N/C=C(\F)CCCN**

| product | reaction energy (kcal/mol) | barrier (kcal/mol) |
|---|---|---|
| F.NC=C=CCCN | +28 ± 1 | 69 ± 1 |
| C=CC/C(F)=C/N.N | +15 ± 1 | 72 ± 1 |
| F.N=C=CCCCN | +19 ± 1 | 73 ± 1 |
| N=C/C(F)=C\CCN.[H][H] | +33 ± 1 | 98 ± 1 |

**CC1CCN2CCN12**

| product | reaction energy (kcal/mol) | barrier (kcal/mol) |
|---|---|---|
| CC1CC=NCCN1 | -32 ± 1 | 41 ± 2 |

**COC1=N[C@H](C)O[C@H]1O**

| product | reaction energy (kcal/mol) | barrier (kcal/mol) |
|---|---|---|
| CO/C(C=O)=N/C(C)O | +13 ± 1 | 47 ± 1 |
| C[CH-][N+]#COC.O=CO | +53 ± 1 | 54 ± 1 |
| C/C=N/C(O)(C=O)OC | +13 ± 1 | 55 ± 1 |
| C/C=N\C(OC)C(=O)O | +5 ± 1 | 62 ± 1 |
| CO[C@]12N[C@H](C)O[C@H]1O2 | +26 ± 1 | 68 ± 1 |
| COc1coc(C)n1.O | +7 ± 1 | 70 ± 1 |

**CC(=O)C(C)(O)N1C=CC1**

| product | reaction energy (kcal/mol) | barrier (kcal/mol) |
|---|---|---|
| C=C/C=N/C(C)(O)C(C)=O | -22 ± 1 | 28 ± 1 |
| C1=NCC1.CC(=O)C(C)=O | +9 ± 1 | 43 ± 1 |
| C/C(O)=C(\C)OC1C=NC1 | +14 ± 1 | 52 ± 1 |
| C[C@H]1O[C@@H]2C=CN2[C@@]1(C)O | +1 ± 1 | 56 ± 1 |
| C/C(O)=C(/C)OC1C=NC1 | +18 ± 1 | 57 ± 1 |

**O=NC(=S)N1N2ON21**

| product | reaction energy (kcal/mol) | barrier (kcal/mol) |
|---|---|---|
| O=N/C([S-])=N/[N+]1=NO1 | +3 ± 2 | 3 ± 2 |